Lowest calculated barriers found (gas phase, no zero-point energy; products apart; closed-shell steps only; from a machine-learned potential)

product, reaction energy, barrier (kJ/mol)

Reactions of COCC(O)(C=N)CF
COC[C@@]1(CF)O[C@@H]1N	58 ± 3	173 ± 3
COC/C(C=N)=C/F.O	64 ± 3	333 ± 3
CO.N=CC(=O)CCF	27 ± 3	336 ± 3
COCC(=C=N)CF.O	94 ± 3	337 ± 3
CO/C=C(/C=N)CF.O	50 ± 3	338 ± 3
F.N=CC1(O)CCOC1	-30 ± 3	379 ± 3
C=N.COCC(=O)CF	95 ± 3	412 ± 3
COC.N=CC(=O)CF	85 ± 3	443 ± 3
CF.COCC(=O)C=N	82 ± 3	454 ± 3
Reactions of C=C(OC)OCC(C)C
C=C(C)C.COC(C)=O	-56 ± 2	175 ± 2
COC(=O)CCC(C)C	-141 ± 2	298 ± 2
CCC(=O)OCC(C)C	-155 ± 2	301 ± 2
C=C=O.COCC(C)C	57 ± 2	307 ± 2
CO[C@@]1(C)C[C@H](C)CO1	-75 ± 2	343 ± 2
C#COCC(C)C.CO	197 ± 2	360 ± 2
C#COC.CC(C)CO	200 ± 2	360 ± 2
C=COCC(C)C.C=O	73 ± 2	445 ± 2
Reactions of C=C1O[C@@H]2[C@H](Br)O[C@]12S
C=C1O[C@H]([C@@H](O)Br)C1=S	-72 ± 3	158 ± 3
C[C@]12O[C@@H]3[C@H](Br)O[C@@]31S2	61 ± 3	185 ± 3
C=C1OCC(Br)OC1=S	-132 ± 3	242 ± 3
C=CO[C@H]1C(=S)O[C@H]1Br	-56 ± 3	266 ± 3
Reactions of O=C1CCC=C=C1F
O=C1CC2CC2=C1F	13 ± 2	247 ± 3
C#CC(F)=C=O.C=C	162 ± 2	257 ± 3
OC1=CCC=C=C1F	44 ± 2	298 ± 2
F.O=C1C#CC=CC1	73 ± 2	326 ± 2
Reactions of O=C(O)N(Oc1ccccc1)C(F)(F)F
O=C(O)N(OC1=C=CC=CC1)C(F)(F)F	304 ± 4	461 ± 4
Reactions of CSPCC(C)CN
CC(C=P)CN.CS	152 ± 2	274 ± 2
C=N.CCCPSC	94 ± 2	447 ± 2
C=CCC.CSPN	47 ± 2	456 ± 2
CSPCCC(C)N	-7 ± 2	482 ± 3